Computed reactions and barriers (gas phase, no zero-point energy; products apart; from a machine-learned potential, ±0.6 kcal/mol)

BrCO[C:2](O[CH2:1]C=[O:4])=[O:3] → BrCO[C:2]1([OH:3])O[CH:1]=C[O:4]1 (rearrangement): broken C1-H5; formed C2-O4, O3-H5; ΔE 18.2 kcal/mol, barrier 50.6 kcal/mol

O=CCO[C:1](=O)[O:2][CH2:3][Br:4] → O=CCO[C:1](=O)[Br:4].[O:2]=[CH2:3] (loss of formaldehyde): broken C1-O2, C3-Br4; formed C1-Br4; ΔE 26.1 kcal/mol, barrier 55.3 kcal/mol

O=C(OCBr)O[CH2:1]C=[O:2] → O=C(OCBr)O/[CH:1]=C/[OH:2] ([1,3] hydrogen shift): broken C1-H3; formed O2-H3; ΔE 10.2 kcal/mol, barrier 71.3 kcal/mol

O=[CH:4][CH2:1][O:2]C(OCBr)=[O:3] → BrCOC(=[O:2])[OH:3].O=[C:4]=[CH2:1] (loss of ketene): broken C1-O2, C4-H5; formed O3-H5; ΔE 9.6 kcal/mol, barrier 72.8 kcal/mol

O=CC[O:1][C:2](=O)[O:3][CH2:4]Br → O=CC[O:1][CH2:4]Br.O=[C:2]=[O:3] (loss of carbon dioxide): broken O1-C2, O3-C4; formed O1-C4; ΔE -5.3 kcal/mol, barrier 76.2 kcal/mol